Isomers, calculated energies in kcal/mol (gas phase, no zero-point energy; best shapes found; from a machine-learned potential)

| isomer | energy |
|---|---|
| C[C@H]1C=C[C@](F)(Cl)C1 | 0 |
| C[C@@H]1CC(Cl)=C[C@@H]1F | 1 ± 1 |
| C[C@@H]1CC(F)=C[C@H]1Cl | 1 ± 1 |
| C[C@@H]1C[C@]2(F)[C@H]1[C@@H]2Cl | 33 ± 1 |

| isomer | energy |
|---|---|
| CCC1=CC(C)C(C)(C)N1 | 0 |
| CC/C=C1/NC(C)(C)C1C | 20 ± 1 |
| CCC#CC(C)C(C)(C)N | 27 ± 1 |
| C=C=C(C)C(C)C(C)(C)N | 30 ± 1 |
| CCC#C[C@H](C)[C@@H](C)CN | 32 ± 1 |

| isomer | energy |
|---|---|
| CCCOn1c(O)nsc1=O | 0 |
| CC(CO)C(=O)/N=C(/O)N=S | 6 ± 2 |
| CC1CON(/C(O)=N\S)C1=O | 16 ± 1 |
| C[C@H]1CON2C(O)=NSO[C@@H]12 | 25 ± 1 |
| CC1=C(O)N(/C(O)=N\S)OC1 | 35 ± 1 |
| CC(C[O-])C(=O)/N=C(/O)N=[SH+] | 50 ± 2 |

| isomer | energy |
|---|---|
| COc1ccc(/C=C/CS)cc1 | 0 |
| COC1=CC/C(=C/C=C/S)C=C1 | 27 ± 1 |
| C[O+]=C1C=CC(=CCC[S-])C=C1 | 45 ± 2 |